[R]CS with silane: calculated barriers against R (gas phase, no zero-point energy; relative to separate molecules; closed-shell steps only; lowest routes found)

R = trimethylsilyl: C[Si](C)(C)CS.[SiH4] → C[Si](C)(C)C([SiH3])S.[H][H]

barrier, kcal/mol
C[Si](C)(C)CS.[SiH4] → C[Si](C)(C)C([SiH3])S.[H][H]: 74.0 ± 0.5
C=CCS.[SiH4] → C=CC([SiH3])S.[H][H]: 75.1 ± 0.4
CSCS.[SiH4] → CSC([SiH3])S.[H][H]: 75.4 ± 0.4
CS(=O)(=O)CS.[SiH4] → CS(=O)(=O)C([SiH3])S.[H][H]: 75.7 ± 0.5
SCCl.[SiH4] → [H][H].[SiH3]C(S)Cl: 76.0 ± 0.3
FC(F)(F)CS.[SiH4] → FC(F)(F)C([SiH3])S.[H][H]: 76.8 ± 0.5
SCCCl.[SiH4] → [H][H].[SiH3]C(S)CCl: 78.1 ± 0.4
CS.[SiH4] → [H][H].[SiH3]CS: 79.2 ± 0.2
FC(F)CS.[SiH4] → FC(F)C([SiH3])S.[H][H]: 79.3 ± 0.4
CC(C)(C)CS.[SiH4] → CC(C)(C)C([SiH3])S.[H][H]: 79.5 ± 0.5
COCS.[SiH4] → COC([SiH3])S.[H][H]: 80.2 ± 0.4
OCS.[SiH4] → OC([SiH3])S.[H][H]: 80.3 ± 0.4
FCS.[SiH4] → FC([SiH3])S.[H][H]: 80.6 ± 0.3